Lowest calculated barriers found (gas phase, no zero-point energy; products apart; from a machine-learned potential, ±0.6 kcal/mol)

Reactant: C[C@H](C[C@@H](C)Cl)[C@@H](C)O
Product: C/C=C/[C@@H](C)[C@@H](C)O.Cl
Barrier: 50.5 kcal/mol
Reaction energy: 19.3 kcal/mol

Reactant: C[C@H](C[C@@H](C)Cl)[C@@H](C)O
Product: C=CC[C@@H](C)[C@@H](C)O.Cl
Barrier: 55.9 kcal/mol
Reaction energy: 23.1 kcal/mol

Reactant: C[C@H](C[C@@H](C)Cl)[C@@H](C)O
Product: CC[C@H](Cl)[C@@H](C)[C@@H](C)O
Barrier: 64.9 kcal/mol
Reaction energy: 1.1 kcal/mol

Reactant: C[C@H](C[C@@H](C)Cl)[C@@H](C)O
Product: C=C[C@H](C)C[C@@H](C)Cl.O
Barrier: 70.7 kcal/mol
Reaction energy: 15.6 kcal/mol

Reactant: C[C@H](C[C@@H](C)Cl)[C@@H](C)O
Product: C/C=C(/C)CC(C)Cl.O
Barrier: 71.4 kcal/mol
Reaction energy: 12.4 kcal/mol

Reactant: C[C@H](C[C@@H](C)Cl)[C@@H](C)O
Product: C.C[C@@H](Cl)C[C@@H](C)C=O
Barrier: 91.7 kcal/mol
Reaction energy: 10.6 kcal/mol

Reactant: C[C@H](C[C@@H](C)Cl)[C@@H](C)O
Product: CC=O.CCCC(C)Cl
Barrier: 94.5 kcal/mol
Reaction energy: 14.5 kcal/mol